Substituent effects on [R]C1CO1 with fluoride, computed (gas phase, no zero-point energy; relative to the pair in contact; products in contact; lowest routes found)

R = 2-oxopropyl: CC(=O)CC1CO1.[F-] → CC(=O)C/C=C/[O-].F

| R | barrier (kJ/mol) | reaction energy (kJ/mol) |
|---|---|---|
| isopropenyl | 164 ± 9 | -190 ± 2 |
| 4-aminophenyl | 169 ± 9 | -178 ± 3 |
| 2-oxopropyl | 181 ± 9 | -104 ± 2 |
| methoxy | 184 ± 2 | -90 ± 2 |
| chloro | 185 ± 2 | -127 ± 1 |
| trifluoromethyl | 188 ± 2 | -213 ± 2 |
| tert-butyl | 198 ± 9 | -142 ± 2 |
| phenoxy | 218 ± 9 | -127 ± 3 |